Calculated reactions, lowest barriers found (electronic energies, gas phase; machine-learned potential, ±1.8 kJ/mol)

Reactions of C/N=C(/O)C=S

| product | barrier (kJ/mol) | reaction energy (kJ/mol) | kind |
|---|---|---|---|
| C=N/C(O)=C\S | 125 | +17 | [1,5] hydrogen shift |